[1,4] hydrogen shift, calculated barrier (gas phase, no zero-point energy; closed-shell steps only)

barrier in kcal/mol
- FCC/N=N/CNS → FCC/N=[NH+]/CN[S-]: 38.6 ± 2.1
- CC(=O)Nc1cccc([O-])c1 → CC(=O)Nc1c[c-]cc(O)c1: 146.5 ± 0.9
- C=NC1=NC=C(N)C1 → [CH]/N=C1\CC(N)=CN1: 53.1 ± 0.6
- [O-]c1cccc(Cl)c1 → Oc1c[c-]cc(Cl)c1: 143.8 ± 0.6
- C=C(OC)OC#CSS → C=C(OC)OC=C=S=S: 40.3 ± 0.7
- N=C=C1OCCS1 → N#C[C-]1OCC[SH+]1: 64.5 ± 0.5
- NC(=C=O)C1(N)CC=N1 → NC1(C(=[NH2+])C=O)C=C[N-]1: 47.0 ± 0.6
- CCOC(F)=C=CC(C)C → C/C=[O+]/[C-](F)/C=C\C(C)C: 44.7 ± 0.7
- N=C1OCSC(F)=C1O → [NH2+]=C1OCSC(F)=C1[O-]: 18.9 ± 0.7
- [O-]c1ccccc1 → Oc1c[c-]ccc1: 145.7 ± 0.3